Computed reactions, easiest found (electronic energies, gas phase; products apart)

Reactions of CC1=N[C@](C)(O)C[C@@H](Cl)N1
- CC1=NC(C)(O)CC=N1.Cl: Ea = 116 ± 3 kJ/mol, reaction energy 89 ± 3 kJ/mol  (loss of hydrogen chloride)
- CC(=N)NC(Cl)CC(C)=O: Ea = 195 ± 3 kJ/mol, reaction energy 44 ± 3 kJ/mol
- CC1=NC(C)=NC(Cl)C1.O: Ea = 223 ± 3 kJ/mol, reaction energy 67 ± 3 kJ/mol  (loss of water)
- C=CCl.CC(=N)/N=C(/C)O: Ea = 243 ± 3 kJ/mol, reaction energy 115 ± 3 kJ/mol  (retro-[4+2] cycloaddition)
- C=C1N[C@H](Cl)C[C@@](C)(O)N1: Ea = 278 ± 3 kJ/mol, reaction energy 49 ± 3 kJ/mol  ([1,3] hydrogen shift)
- C=C1CC(Cl)NC(C)=N1.O: Ea = 293 ± 3 kJ/mol, reaction energy 63 ± 3 kJ/mol  (loss of water)


Reactions of C[SiH2]C(C)PCCl
- C=[PH](Cl)C(C)[SiH2]C: Ea = 205 ± 2 kJ/mol, reaction energy 26 ± 2 kJ/mol  ([1,2] shift of a group)
- C[SiH2]C(C)P(C)Cl: Ea = 235 ± 2 kJ/mol, reaction energy -103 ± 2 kJ/mol
- C[SiH2]C(C)CPCl: Ea = 249 ± 2 kJ/mol, reaction energy -55 ± 2 kJ/mol
- C/C=P\CCl.C[SiH3]: Ea = 292 ± 2 kJ/mol, reaction energy 134 ± 2 kJ/mol
- C/C=P/CCl.C[SiH3]: Ea = 295 ± 2 kJ/mol, reaction energy 132 ± 2 kJ/mol
- C.C[SiH2]/C=P\CCl: Ea = 361 ± 9 kJ/mol, reaction energy 79 ± 2 kJ/mol  (loss of methane)